Easiest reactions found, calculated (gas phase, electronic energies; reactants and products apart; closed-shell steps only; from a machine-learned potential)

O=c1oc(Br)c[nH]c1=S

| product | reaction energy (eV) | barrier (eV) |
|---|---|---|
| O=c1oc(Br)cnc1S | -0.01 ± 0.03 | 1.49 ± 0.03 |
| O=C=C([S-])/[NH+]=C\C(=O)Br | 1.65 ± 0.09 | 2.04 ± 0.09 |
| O=C1OC(Br)[C]NC1=S | 1.75 ± 0.03 | 2.88 ± 0.03 |
| N=CC(=O)Br.O=C=C=S | 2.66 ± 0.09 | 3.02 ± 0.09 |
| O=C(Br)C/N=C1/SC1=O | 1.03 ± 0.03 | 3.25 ± 0.03 |

C/C(Br)=N/CN.C=C/C=C/SC

| product | reaction energy (eV) | barrier (eV) |
|---|---|---|
| CSC(Br)/C=C/C/C(C)=N/CN | -0.53 ± 0.04 | 1.49 ± 0.04 |

CO/C(C)=N\CCO

| product | reaction energy (eV) | barrier (eV) |
|---|---|---|
| C=NC(C)OC.C=O | 1.34 ± 0.02 | 2.61 ± 0.02 |
| C=C(NCCO)OC | 0.36 ± 0.02 | 2.82 ± 0.03 |
| C.CC(=O)/N=C/CO | -0.12 ± 0.02 | 2.95 ± 0.03 |
| C=C=NCCO.CO | 1.50 ± 0.02 | 3.21 ± 0.02 |
| C/C=N/CCO.C=O | 0.87 ± 0.02 | 3.63 ± 0.03 |